Lowest calculated barriers found (electronic energies, gas phase; products apart; closed-shell steps only)

CC(=O)O/C=C(/C)O
- CC(=O)COC(C)=O: ΔE = -37 ± 1 kJ/mol   barrier 163 ± 1 kJ/mol
- C.CC(=O)OC=C=O: ΔE = 108 ± 1 kJ/mol   barrier 410 ± 2 kJ/mol

---

C=C(C)/C=C(/C)O
- CC(=O)C=C(C)C: ΔE = -38 ± 1 kJ/mol   barrier 97 ± 1 kJ/mol
- C=C(C)CC(C)=O: ΔE = -27 ± 1 kJ/mol   barrier 260 ± 1 kJ/mol
- C.C=C=CC(C)=O: ΔE = 102 ± 1 kJ/mol   barrier 316 ± 1 kJ/mol
- C=C=CC(=C)C.O: ΔE = 128 ± 1 kJ/mol   barrier 356 ± 1 kJ/mol

---

C=C(O)CC(=O)OC
- COC1(O)CC(=O)C1: ΔE = 85 ± 1 kJ/mol   barrier 217 ± 1 kJ/mol
- COC(=O)CC(C)=O: ΔE = -36 ± 1 kJ/mol   barrier 256 ± 1 kJ/mol
- C=C(O)/C=C(\O)OC: ΔE = 88 ± 1 kJ/mol   barrier 283 ± 1 kJ/mol
- C=C(O)C=C=O.CO: ΔE = 169 ± 1 kJ/mol   barrier 320 ± 1 kJ/mol
- C=C=O.COC(C)=O: ΔE = 69 ± 1 kJ/mol   barrier 387 ± 1 kJ/mol
- CC1(O)COC(=O)C1: ΔE = -57 ± 1 kJ/mol   barrier 404 ± 1 kJ/mol

---

NC/C=C(/O)CCCl
- NCCC(=O)CCCl: ΔE = -51 ± 2 kJ/mol   barrier 236 ± 2 kJ/mol
- C=CC(=O)CCCl.N: ΔE = 14 ± 2 kJ/mol   barrier 249 ± 2 kJ/mol
- C=C/C(O)=C\CN.Cl: ΔE = 69 ± 2 kJ/mol   barrier 261 ± 2 kJ/mol
- [NH3+]C/[C-]=C(/O)CCCl: ΔE = 265 ± 2 kJ/mol   barrier 276 ± 2 kJ/mol
- NCC=C=CCCl.O: ΔE = 119 ± 2 kJ/mol   barrier 342 ± 2 kJ/mol
- O[C@@H](CCCl)[C@@H]1CN1: ΔE = 53 ± 2 kJ/mol   barrier 351 ± 2 kJ/mol

---

NC/C=C(/O)CCC(=O)O
- NCC1C(=O)CCC1(O)O: ΔE = -10 ± 3 kJ/mol   barrier 187 ± 3 kJ/mol
- NC/C=C1\CCC(O)(O)O1: ΔE = 37 ± 3 kJ/mol   barrier 196 ± 3 kJ/mol
- NCCC1(O)CCC(=O)O1: ΔE = -61 ± 3 kJ/mol   barrier 208 ± 3 kJ/mol
- C=CC(=O)CCC(=O)O.N: ΔE = 15 ± 3 kJ/mol   barrier 258 ± 3 kJ/mol
- [NH3+]C/[C-]=C(/O)CCC(=O)O: ΔE = 278 ± 3 kJ/mol   barrier 288 ± 3 kJ/mol
- NCCC1(O)CC=C(O)O1: ΔE = 44 ± 3 kJ/mol   barrier 290 ± 3 kJ/mol
- C=C(O)CCC(=O)O.C=N: ΔE = 90 ± 3 kJ/mol   barrier 307 ± 3 kJ/mol
- CC/C(O)=C\CN.O=C=O: ΔE = -10 ± 3 kJ/mol   barrier 343 ± 3 kJ/mol
- CCC(=O)O.NCC=C=O: ΔE = 79 ± 3 kJ/mol   barrier 392 ± 3 kJ/mol

---

CN(C)/C=C(\O)CC1CCC1
- C[N+](C)=CC([O-])CC1CCC1: ΔE = 162 ± 3 kJ/mol   barrier 282 ± 3 kJ/mol

---

C/C=C(\O)CCC
- CCCC(=O)CC: ΔE = -46 ± 1 kJ/mol   barrier 261 ± 1 kJ/mol
- C/C=C(/C)O.C=C: ΔE = 106 ± 1 kJ/mol   barrier 355 ± 8 kJ/mol
- CC=C=CCC.O: ΔE = 119 ± 1 kJ/mol   barrier 355 ± 1 kJ/mol
- CC#CCCC.O: ΔE = 111 ± 1 kJ/mol   barrier 447 ± 1 kJ/mol

---

CC(=O)OC/C(O)=C/CF
- C=CC(=O)COC(C)=O.F: ΔE = 21 ± 3 kJ/mol   barrier 120 ± 3 kJ/mol
- C=C1OCC(O)(CCF)O1: ΔE = 62 ± 3 kJ/mol   barrier 264 ± 3 kJ/mol
- C=C/C(O)=C/OC(C)=O.F: ΔE = 47 ± 3 kJ/mol   barrier 284 ± 3 kJ/mol
- C=C(O)C(CF)OC(C)=O: ΔE = 10 ± 3 kJ/mol   barrier 328 ± 3 kJ/mol
- C=C=C(O)COC(C)=O.F: ΔE = 119 ± 3 kJ/mol   barrier 341 ± 3 kJ/mol
- C.O=C1OC/C(=C/CF)O1: ΔE = 37 ± 3 kJ/mol   barrier 379 ± 3 kJ/mol